Isomers by computed energy, eV (gas phase, no zero-point energy; best shapes found; machine-learned potential, ±0.03 eV)

CN(C=O)[Si](O)(O)C=O < CN(C=O)[Si@]1(O)O[C@H]1O < CN(C=O)[SiH](O)O[C]O < CN(C=O)[Si](=O)C(O)O
0.00, 1.36, 1.55, 2.55